Computed reactions, easiest found (electronic energies, gas phase; relative to separate molecules; from a machine-learned potential, ±0.7 kcal/mol)

reaction, reaction energy, barrier (kcal/mol)
C=C/C(=N\C(C)F)C(=O)Br -> C/C=C(\N=C(\C)F)C(=O)Br | -15.2 | 31.8
C=C/C(=N\C(C)F)C(=O)Br -> C/C=N/C(=C\CF)C(=O)Br | +0.1 | 42.5
C=C/C(=N\C(C)F)C(=O)Br -> CC/C=C(\N=C\F)C(=O)Br | -7.0 | 61.3
C=C1C(=C)P1S.COCC(P)Cl -> COCC(Cl)PCC1=C(C)P1S | -39.5 | 27.6